Computed activation energies (electronic energies, gas phase; relative to separate molecules; ±0.05 eV)

Reactant: CC1=CN(C=O)S1.[NH-]/C=C\C=C1\C2O[S+]12
Product: CC1=CN(C(O)N/C=[C-]/C=C2/C3O[S+]23)S1
Barrier: 2.30 eV